Isomers, calculated energies in kcal/mol (electronic energies, gas phase; best shapes found)

[S-]CCCl  0
[CH2-]SCCl  45 ± 1
SC[CH-]Cl  46 ± 1

---

C[C@H]1CN=C(C=S)[C@]1(C)N  0
C[C@@H](N)[C@@H](C)CN=C=C=S  45 ± 2
C[C@H]1CN=C=C([S-])[NH2+][C@@H]1C  53 ± 2